Calculated reactions (gas phase, no zero-point energy; from a machine-learned potential)

{"reactant": "[C-]#[N+]Cc1ccncc1", "reactions_ev": [{"product": "N#CCc1ccncc1", "barrier": 1.69, "error": 0.03, "type": "[1,2] shift of a group"}, {"product": "C1=NCc2ccncc21", "barrier": 2.77, "error": 0.03}, {"product": "c1cc(C2=NC2)ccn1", "barrier": 3.21, "error": 0.03}, {"product": "C=C1C=CN=CC1C#N", "barrier": 3.54, "error": 0.09, "type": "[2,3] sigmatropic shift"}, {"product": "C=C1C=CN(C#N)C=C1", "barrier": 3.72, "error": 0.09, "type": "[2,5] sigmatropic shift"}]}